[1,6] hydrogen shift: 4 computed examples (gas phase, no zero-point energy; closed-shell steps only; from a machine-learned potential)

reaction energy, barrier in kJ/mol
- C/N=N\CC1=NCC=C1O → C=N[N-]CC1=[NH+]CC=C1O: +125 ± 3, 163 ± 3
- C#CCC/[O+]=C(\O)CCC#N → C#CCCOC(=O)CCC#[NH+]: +6 ± 3, 83 ± 3
- C=CC1=C(C)[C]NC1 → C/C=C1\CN=C=C1C: +117 ± 9, 400 ± 9
- C=CC1=C(C)[C]NC1 → C/C=C1/CN=C=C1C: +125 ± 9, 441 ± 9